Loss of formic acid: 4 computed examples (gas phase, no zero-point energy; products apart, ions in contact; closed-shell steps only; ±0.4 kcal/mol)

barrier, reaction energy in kcal/mol
CC1=C[C@](C)(C(O)O)[C@@H](O)C1 → CC1=C[C@@H](C)[C@@H](O)C1.O=CO: 80.8, 3.8
C=CC([O-])OO → C=C[O-].O=CO: 34.4, -67.0
CC1=C[C@](C)(C(O)O)[C@@H](O)C1 → CC1=C[C@H](C)C[C@@H]1O.O=CO: 44.7, 3.7
NOC(O)O → NO.O=CO: 41.4, 3.6